Calculated relative energies of isomers, kJ/mol (gas phase, no zero-point energy; best shapes found)

| isomer | energy |
|---|---|
| COC(=O)CCO | 0 |
| COC1(O)CCO1 | 111 ± 1 |
| CO/C(O)=C/CO | 112 ± 1 |
| CO/C(O)=C\CO | 127 ± 1 |
| OCCC1(O)CO1 | 134 ± 1 |

---

| isomer | energy |
|---|---|
| C=C1CC12COC(C)=N2 | 0 |
| C#CCC1=NC(C)OC1 | 10 ± 3 |
| C#C/C=C1\COC(C)N1 | 24 ± 3 |
| C#CCC(C=O)/N=C/C | 48 ± 3 |
| C#CCC(C=O)/N=C\C | 58 ± 3 |
| C#CC/C(CO)=N/C=C | 99 ± 3 |
| C#CC[C-]1COC(C)=[NH+]1 | 189 ± 3 |

---

| isomer | energy |
|---|---|
| C=C(C)C(=C)C=C=N | 0 |
| C=C(C)C(C)=C=C=N | 38 ± 2 |
| C=C(C)C(=C)C#CN | 43 ± 2 |
| C=C1C(=C=N)C1(C)C | 106 ± 2 |

---

| isomer | energy |
|---|---|
| C=N/C=C\C=C\O | 0 |
| C=N/C=C/C=C/O | 2 ± 2 |
| O/C=C/C1C=NC1 | 48 ± 2 |
| O=C[C@H]1[C@@H]2CN[C@H]12 | 66 ± 2 |
| O[C@H]1C[C@H]2C=N[C@@H]12 | 71 ± 2 |

---

| isomer | energy |
|---|---|
| O=C=CC(CBr)NC=O | 0 |
| NC(CBr)C(=C=O)C=O | 21 ± 3 |
| O=C=C1[C@@H](CBr)N[C@H]1O | 114 ± 3 |
| O=CNC(C#CO)CBr | 134 ± 3 |

---

| isomer | energy |
|---|---|
| C=C=CC(=O)SC(C)O | 0 |
| CC#CC(=O)SC(C)O | 10 ± 3 |
| CC(O)CC#CC(O)=S | 33 ± 3 |
| C=C=C=C(O)SC(C)O | 115 ± 3 |

---

| isomer | energy |
|---|---|
| C=C/C(C#CCO)=C/N | 0 |
| C=CC(=C=CCO)C=N | 21 ± 3 |
| CC1C(=C=CO)/C1=C\N | 121 ± 3 |

---

| isomer | energy |
|---|---|
| CC1CP(O)CS1 | 0 |
| C=CCP(O)CS | 90 ± 2 |
| C=CC[PH]1(O)CS1 | 151 ± 2 |

---

| isomer | energy |
|---|---|
| CP(C)C(O)CS(C)(=O)=O | 0 |
| COC(CS(=O)O)P(C)C | 80 ± 3 |
| C=S(=O)(O)CC(O)P(C)C | 193 ± 3 |
| CP(C)C(O)C=S(C)(=O)O | 197 ± 3 |
| C=S(C)(=O)OC(O)P(C)C | 216 ± 3 |
| CP1CS(C)(=O)(O)CC1O | 262 ± 3 |

---

| isomer | energy |
|---|---|
| OCCC(O)Oc1ccccc1 | 0 |
| OC[C@H]1[C@H]2C=CCC=C2O[C@H]1O | 71 ± 2 |
| OCCC1O[C@H]2C=CC=C[C@@H]2O1 | 143 ± 2 |